Easiest reactions found, calculated (gas phase, no zero-point energy; reactants and products apart; closed-shell steps only)

Reactant: CC[C@@H](O)O[C@@](C)(Cl)CC
Product: C=C(CC)OC(O)CC.Cl
Barrier: 35.2 ± 0.7 kcal/mol
Reaction energy: 21.0 ± 0.7 kcal/mol

Reactant: CC[C@@H](O)O[C@@](C)(Cl)CC
Product: CCC(C)(O)Cl.CCC=O
Barrier: 46.0 ± 0.7 kcal/mol
Reaction energy: 11.3 ± 0.7 kcal/mol

Reactant: CC[C@@H](O)O[C@@](C)(Cl)CC
Product: C/C=C(\C)Cl.CCC(O)O
Barrier: 75.5 ± 0.7 kcal/mol
Reaction energy: 19.0 ± 0.7 kcal/mol

Reactant: CC[C@@H](O)O[C@@](C)(Cl)CC
Product: CC.CCC(C)(Cl)OC=O
Barrier: 90.6 ± 0.7 kcal/mol
Reaction energy: 6.0 ± 0.7 kcal/mol


Reactant: C#CN(N)C=C.CC(=S)P1CO1
Product: C=CN(N)C(=C)SC(=C)P1CO1
Barrier: 20.3 ± 1.0 kcal/mol
Reaction energy: -39.7 ± 0.8 kcal/mol


Reactant: CC1(SCF)CCO1
Product: C=C(C)SCF.C=O
Barrier: 55.5 ± 0.6 kcal/mol
Reaction energy: 14.9 ± 0.6 kcal/mol

Reactant: CC1(SCF)CCO1
Product: CC1=CCO1.FCS
Barrier: 59.5 ± 0.6 kcal/mol
Reaction energy: 28.8 ± 0.6 kcal/mol

Reactant: CC1(SCF)CCO1
Product: C=C.CC(=O)SCF
Barrier: 63.0 ± 0.6 kcal/mol
Reaction energy: -0.4 ± 0.6 kcal/mol

Reactant: CC1(SCF)CCO1
Product: CC(=S)CCOCF
Barrier: 73.0 ± 0.6 kcal/mol
Reaction energy: -8.7 ± 0.6 kcal/mol

Reactant: CC1(SCF)CCO1
Product: C/C(=C/CO)SCF
Barrier: 93.3 ± 0.6 kcal/mol
Reaction energy: -4.5 ± 0.6 kcal/mol


Reactant: C/C=C(\C)OC(=O)OCC
Product: C=C=CC.CCOC(=O)O
Barrier: 57.4 ± 0.4 kcal/mol
Reaction energy: 27.4 ± 0.4 kcal/mol

Reactant: C/C=C(\C)OC(=O)OCC
Product: C/C=C(\C)O[C]O.CC=O
Barrier: 107.1 ± 0.4 kcal/mol
Reaction energy: 66.6 ± 0.4 kcal/mol


Reactant: OC#CC1=COC1CO
Product: O=C/C(C#CO)=C/CO
Barrier: 27.1 ± 0.4 kcal/mol
Reaction energy: -22.2 ± 0.4 kcal/mol

Reactant: OC#CC1=COC1CO
Product: O=C/C(C#CO)=C\CO
Barrier: 31.5 ± 0.4 kcal/mol
Reaction energy: -19.1 ± 0.4 kcal/mol

Reactant: OC#CC1=COC1CO
Product: OC1=C=C2COC2CO1
Barrier: 70.0 ± 0.4 kcal/mol
Reaction energy: 0.3 ± 0.4 kcal/mol


Reactant: COc1ccc(CN(C=O)CCF)cc1
Product: C=C1C=CC(OC)=CC1O/C=N/CCF
Barrier: 73.8 ± 1.1 kcal/mol
Reaction energy: 43.7 ± 1.1 kcal/mol


Reactant: CCSC(P)=C=C=O
Product: CCSC(=P)C=C=O
Barrier: 38.9 ± 0.6 kcal/mol
Reaction energy: -11.2 ± 0.6 kcal/mol

Reactant: CCSC(P)=C=C=O
Product: C=C.O=C=CC(P)=S
Barrier: 44.5 ± 0.6 kcal/mol
Reaction energy: 12.6 ± 0.6 kcal/mol

Reactant: CCSC(P)=C=C=O
Product: CC=S.O=CC#CP
Barrier: 49.2 ± 0.6 kcal/mol
Reaction energy: 31.4 ± 0.6 kcal/mol

Reactant: CCSC(P)=C=C=O
Product: CCSC1=C(C=O)P1
Barrier: 55.3 ± 2.1 kcal/mol
Reaction energy: 0.9 ± 0.6 kcal/mol

Reactant: CCSC(P)=C=C=O
Product: CCC(=C=O)C(P)=S
Barrier: 55.8 ± 0.6 kcal/mol
Reaction energy: -16.2 ± 0.6 kcal/mol

Reactant: CCSC(P)=C=C=O
Product: CCSC(=P)C#CO
Barrier: 63.9 ± 0.6 kcal/mol
Reaction energy: 20.6 ± 0.6 kcal/mol


Reactant: C=C=C=CC(O)NC
Product: C=C=C=CC=O.CN
Barrier: 38.6 ± 0.6 kcal/mol
Reaction energy: 11.2 ± 0.6 kcal/mol

Reactant: C=C=C=CC(O)NC
Product: C#CC=C.CNC=O
Barrier: 42.3 ± 0.6 kcal/mol
Reaction energy: -8.7 ± 0.6 kcal/mol

Reactant: C=C=C=CC(O)NC
Product: C#CC=C.C/N=C/O
Barrier: 45.4 ± 0.6 kcal/mol
Reaction energy: 2.8 ± 0.6 kcal/mol

Reactant: C=C=C=CC(O)NC
Product: C=C=C=C/C=N\C.O
Barrier: 49.4 ± 0.6 kcal/mol
Reaction energy: 9.6 ± 0.6 kcal/mol

Reactant: C=C=C=CC(O)NC
Product: C=C=C=C/C=N/C.O
Barrier: 52.3 ± 0.6 kcal/mol
Reaction energy: 5.9 ± 0.6 kcal/mol